Isomers, calculated energies in kcal/mol (electronic energies, gas phase; best shapes found; machine-learned potential, ±0.6 kcal/mol)

| isomer | energy |
|---|---|
| NS[C@@H]1CCS[C@@H]1N | 0 |
| C[C@H]1S[C@H](N)[C@@H]1SN | 10 |
| CC(S)/C(=C/N)SN | 12 |

---

| isomer | energy |
|---|---|
| CBN/C=N/CCF | 0 |
| BN/C(C)=N\CCF | 9 |
| FCCNC1=[NH+][BH2-]C1 | 27 |
| C[BH2-][NH+]=C=NCCF | 47 |
| FCC[NH+]1[C]N[BH2-]C1 | 61 |
| C[BH2-][NH+]1N=C1CCF | 83 |